Computed reactions and their energies (electronic energies, gas phase; reactants and products apart; machine-learned potential, ±3 kJ/mol)

C[SiH2]NSCC(S)C=O
* C[Si@@H]1NSC[C@H](S)CO1, reaction energy -175 kJ/mol
* C[SiH2]N1SC[C@@H](S)[C@H]1O, reaction energy -11 kJ/mol
* C[SiH2]NSC[C@@H]1S[C@@H]1O, reaction energy 30 kJ/mol
* C[SiH2]NSCC=S.[C-]#[O+].[H][H], reaction energy 146 kJ/mol
* C[SiH2]NS/C=C\C=O.S, reaction energy 66 kJ/mol
* C=O.C[SiH2]NSCC=S, reaction energy 125 kJ/mol
* C[SiH2]NSC.O=CC=S, reaction energy 110 kJ/mol
* CN[SiH2]SCC(S)C=O, reaction energy -50 kJ/mol

NCOC(Br)=C=CCC=O
* C=N.O=CC/C=C\C(=O)Br, reaction energy -61 kJ/mol
* NC/C(=C/CC=O)C(=O)Br, reaction energy -158 kJ/mol
* C#CC(Br)(OC=C)OCN, reaction energy 63 kJ/mol
* NCOC(Br)=C=C/C=C/O, reaction energy 24 kJ/mol

C=C/C=C\F.C=C1NC1=C=O
* C=C1N[C@@]12C(=O)C[C@H]2/C=C\F, reaction energy -176 kJ/mol
* O=C1C2=C(CCC1/C=C\F)N2, reaction energy -90 kJ/mol
* CC(/C=C\F)CC1=NC1=C=O, reaction energy -115 kJ/mol
* C=C[C@@H]1C(=O)C2=C(C[C@@H]1F)N2, reaction energy -85 kJ/mol
* O=C=C1N[C@@]12CC=C[C@@H](F)C2, reaction energy -236 kJ/mol